Calculated reactions, lowest barriers found (gas phase, electronic energies; reactants and products apart; closed-shell steps only)

reaction, barrier, reaction energy (kJ/mol)
CO[C@@]1(F)[C@H](CCl)N1C>>C=CN(C)C(F)(Cl)OC,193 ± 3,-60 ± 3
CO[C@@]1(F)[C@H](CCl)N1C>>C=NC(F)(CCCl)OC,270 ± 3,-82 ± 3
CO[C@@]1(F)[C@H](CCl)N1C>>C/N=C(/OC)C(F)CCl,275 ± 9,-69 ± 3
CO[C@@]1(F)[C@H](CCl)N1C>>CN(C)C(CCl)C(=O)F,303 ± 3,-124 ± 3
CO[C@@]1(F)[C@H](CCl)N1C>>C=C1N(C)C1(F)OC.Cl,313 ± 3,116 ± 3
COC1(C)SS1.CP1SC1C#N>>COC1(C)SS1.CP1SC1=C=N,303 ± 4,127 ± 4
COC1(C)SS1.CP1SC1C#N>>COC1(CC(=N)C2SP2C)SS1,381 ± 4,-25 ± 4
C=C1[C@@H]2COC(=S)O[C@@]1(C)C2>>CC1=C2CSC(=O)OCC2C1,93 ± 3,-87 ± 3
C=C1[C@@H]2COC(=S)O[C@@]1(C)C2>>C=C1CC(COC(O)=S)C1=C,179 ± 3,-12 ± 3
C=C1[C@@H]2COC(=S)O[C@@]1(C)C2>>CC12CCC1=CCOC(=S)O2,225 ± 9,-28 ± 3
C=C1[C@@H]2COC(=S)O[C@@]1(C)C2>>C=O.CC12CC=C1CC(=S)O2,284 ± 3,96 ± 3
C=C1[C@@H]2COC(=S)O[C@@]1(C)C2>>C=C1[C@H](C=O)C[C@]1(C)OC=S,323 ± 9,-3 ± 3
NCSC1CO1.SCNOCS>>NCSC(OCS)OCNCS,403 ± 9,-242 ± 4
O=CC1(P(O)C#CBr)CS1>>O=C=C(CS)P(O)C#CBr,218 ± 9,14 ± 3
O=CC1(P(O)C#CBr)CS1>>O=C=C1CS1.OP=C=CBr,263 ± 3,164 ± 3
O=CC1(P(O)C#CBr)CS1>>O=CC1=CS1.OP=C=CBr,271 ± 3,243 ± 3
S=C1CC=CCN1>>SC1=NCC=CC1,147 ± 2,39 ± 2
S=C1CC=CCN1>>SC1=CC=CCN1,229 ± 2,60 ± 2
S=C1CC=CCN1>>C=CC1CC(=N)S1,255 ± 2,83 ± 2
S=C1CC=CCN1>>N=C/C=C\CC=S,324 ± 2,126 ± 2
S=C1CC=CCN1>>C=CCCN=C=S,357 ± 2,52 ± 2
C=C(CP)OC.NOCN1CO1>>COC(CP)CNOCN1CO1,315 ± 4,-61 ± 4
C=C(CC)SC.O=C(S)C1=C=[PH2]1>>CCC(C)(SC)C1=[PH]=C1C(=O)S,67 ± 4,-269 ± 4
C=C(CC)SC.O=C(S)C1=C=[PH2]1>>C=C(CC)SC/C=C(\P)C(=O)S,136 ± 4,-321 ± 4
Cl[C@@H]1P[C@@H]1Br.N#CC=C=CO>>C#C[C@H](O)P1[C@H](Br)[C@@H]1Cl.C#N,234 ± 9,20 ± 3
C/[O+]=C\c1ccc(F)cc1>>C=[O+]/C=C1/C=CC(F)=CC1,240 ± 3,198 ± 3
CNN(C)C1=NC[SiH2]1>>C=NC(=[SiH2])N(C)NC,142 ± 2,114 ± 2
CNN(C)C1=NC[SiH2]1>>C/N=C1/NC[SiH2]1.C=N,354 ± 2,6 ± 3
CO[C@@H](O)[C@@H]1[C@@H]2C[C@@H]21>>C=C/C=C/C(O)OC,177 ± 1,-120 ± 1
CO[C@@H](O)[C@@H]1[C@@H]2C[C@@H]21>>C1=CCC1.COC=O,182 ± 1,-66 ± 1
CO[C@@H](O)[C@@H]1[C@@H]2C[C@@H]21>>CO.O=C[C@H]1[C@H]2C[C@@H]12,200 ± 1,46 ± 1
CO[C@@H](O)[C@@H]1[C@@H]2C[C@@H]21>>CO/C=C1\[C@H]2C[C@@H]12.O,307 ± 1,111 ± 1